Calculated reaction energies (gas phase, no zero-point energy; relative to separate molecules; closed-shell steps only; machine-learned potential, ±3 kJ/mol)

reaction, reaction energy (kJ/mol)
FCP1CO1.O=C(CS)CCl>>FCP1OCC(CS)(CCl)O1  -211
FCP1CO1.O=C(CS)CCl>>FCC(CS)(CCl)OP1CO1  -134
CCC12O[S+]1[C-]2C.NN/C=C(/N)S>>CC[C@]1(N(N)/C=C(/N)S)OS[C@@H]1C  -81